Isomers, calculated energies in kcal/mol (gas phase, no zero-point energy; best shapes found; machine-learned potential, ±0.6 kcal/mol)

| isomer | energy |
|---|---|
| CC1N=C(N)OC(=S)O1 | 0 |
| CC(NC#N)OC(O)=S | 6 |
| CC1NC(=N)OC(=S)O1 | 6 |
| C[C@H]1O[C@]2(S)OC(=N)N12 | 40 |

| isomer | energy |
|---|---|
| CNC(=O)SN(C)C | 0 |
| CNC(=S)ON(C)C | 33 |
| CSC(=N)ON(C)C | 41 |